Easiest reactions found, calculated (gas phase, electronic energies; relative to separate molecules; products apart, ions in contact; closed-shell steps only; machine-learned potential)

CNC(N)(N)CF

| product | barrier (kJ/mol) | reaction energy (kJ/mol) |
|---|---|---|
| C[NH+]1CC1(N)N.[F-] | 198 ± 2 | 179 ± 2 |
| CNC(=N)CF.N | 231 ± 2 | 17 ± 2 |
| C/N=C(/N)CF.N | 244 ± 2 | 29 ± 2 |
| CNC1(N)CN1.F | 280 ± 2 | 102 ± 2 |
| C[NH2+]C(N)(N)[CH-]F | 288 ± 2 | 253 ± 2 |
| CNC(N)([NH3+])[CH-]F | 310 ± 2 | 274 ± 2 |
| F.NC1(N)CCN1 | 379 ± 2 | 44 ± 2 |

---

ClC1=CCS[C]1.OC/N=C(\O)P

| product | barrier (kJ/mol) | reaction energy (kJ/mol) |
|---|---|---|
| OC/N=C(/P)OC1SCC=C1Cl | 15 ± 4 | -183 ± 4 |
| OC/N=C(\O)PC1SCC=C1Cl | 41 ± 4 | -262 ± 4 |

---

CCN(C#CS)CC

| product | barrier (kJ/mol) | reaction energy (kJ/mol) |
|---|---|---|
| CC[N+](=C=C[S-])CC | 165 ± 2 | 12 ± 2 |
| C=C.CCN=C=CS | 203 ± 2 | 43 ± 2 |
| C=C.CCNC#CS | 329 ± 2 | 94 ± 2 |

---

CC(C)(Cl)OCC=O

| product | barrier (kJ/mol) | reaction energy (kJ/mol) |
|---|---|---|
| C=C(C)OCC=O.Cl | 149 ± 2 | 79 ± 2 |
| CC(C)(Cl)O/C=C/O | 292 ± 2 | 36 ± 2 |
| CC(CCl)OCC=O | 298 ± 2 | 28 ± 2 |
| CC(C)=O.O=CCCl | 299 ± 2 | 24 ± 2 |
| C=C(C)Cl.O=CCO | 300 ± 2 | 78 ± 2 |
| C[C@]1(Cl)C[C@H](O)CO1 | 333 ± 3 | -42 ± 2 |

---

CC(C)/C(N)=C/O

| product | barrier (kJ/mol) | reaction energy (kJ/mol) |
|---|---|---|
| CC(C)C(N)[C]O | 278 ± 2 | 183 ± 2 |
| CC(C)C(N)C=O | 287 ± 2 | -18 ± 2 |
| CC(C)=C([NH3+])[CH-]O | 333 ± 2 | 282 ± 2 |

---

C=CC/N=C/P

| product | barrier (kJ/mol) | reaction energy (kJ/mol) |
|---|---|---|
| C=CC.N#CP | 165 ± 2 | -22 ± 2 |
| C=CCNC=P | 175 ± 2 | -22 ± 2 |
| CC1CN1C=P | 218 ± 2 | 36 ± 2 |
| C=CCN1CP1 | 226 ± 9 | 10 ± 2 |
| P[C@H]1C[C@@H]2CN21 | 263 ± 9 | 71 ± 2 |
| PC1CCC=N1 | 272 ± 2 | -96 ± 2 |

---

N=C(N)S.NC1=CNS1

| product | barrier (kJ/mol) | reaction energy (kJ/mol) |
|---|---|---|
| N=C(S)N[C@H]1NS[C@@H]1N | 144 ± 3 | -89 ± 3 |
| N[C@H](S)N[C@]1(N)C=NS1 | 198 ± 3 | -41 ± 3 |

---

O=C1C(=C=S)COC1Br

| product | barrier (kJ/mol) | reaction energy (kJ/mol) |
|---|---|---|
| C=C(C(=O)C=O)C(=S)Br | 197 ± 3 | 23 ± 3 |
| S=C1OC2=C1COC2Br | 198 ± 3 | 190 ± 3 |
| OC1=C(Br)OCC1=C=S | 337 ± 3 | 79 ± 3 |
| [O-]C1=C(Br)OCC1C#[S+] | 346 ± 3 | 211 ± 9 |
| O=CC(Br)OC=C=C=S | 377 ± 3 | 133 ± 3 |

---

CC1=CN=CCC1(O)Br

| product | barrier (kJ/mol) | reaction energy (kJ/mol) |
|---|---|---|
| CC1=C(O)CC(Br)N=C1 | 62 ± 3 | -12 ± 3 |
| Br.CC1=CN=CCC1=O | 84 ± 3 | 26 ± 3 |
| C[C@H]1C=NC=C[C@@]1(O)Br | 184 ± 3 | 12 ± 3 |
| C=C/N=C\C(C)C(=O)Br | 276 ± 3 | 48 ± 3 |
| C[C@]12CN=CC[C@@]1(Br)O2 | 281 ± 3 | 58 ± 3 |
| C=C1C=NCCC1(O)Br | 289 ± 3 | 19 ± 3 |
| C/C=N\C=C(\C)C(=O)Br | 377 ± 3 | 22 ± 3 |

---

C[C@H]1CCC(O)(O)[C@@H]1C

| product | barrier (kJ/mol) | reaction energy (kJ/mol) |
|---|---|---|
| C[C@H]1CCC(=O)[C@@H]1C.O | 185 ± 2 | 23 ± 2 |
| CC[C@H](C)[C@@H](C)C(=O)O | 307 ± 2 | -32 ± 2 |
| CCC(C)CCC(=O)O | 321 ± 2 | -31 ± 2 |

---

C[C@H](N)CC[C@@]1(C)[C@H]2S[C@H]21

| product | barrier (kJ/mol) | reaction energy (kJ/mol) |
|---|---|---|
| C/C(=C\C=S)CCC(C)N | 128 ± 3 | -116 ± 3 |
| C=C(N)CC[C@@]1(C)C[C@H]1S | 217 ± 9 | -82 ± 3 |

---

CCC(CO)(CO)C(C)(C)O

| product | barrier (kJ/mol) | reaction energy (kJ/mol) |
|---|---|---|
| C=C(C)C(CC)(CO)CO.O | 328 ± 2 | 86 ± 2 |
| CC(C)=O.CCC(CO)CO | 383 ± 2 | 49 ± 2 |
| C=O.CCC(CO)C(C)(C)O | 429 ± 2 | 92 ± 2 |
| C=C(C)O.CCC(CO)CO | 458 ± 2 | 95 ± 2 |